Computed barriers for different R in [R]C1C=CCC1 with hydroxide (hydrogen transfer between molecules) (electronic energies, gas phase; relative to the pair in contact; products in contact; lowest routes found; machine-learned potential)

R = isopropyl: CC(C)C1C=CCC1.[OH-] → CC(C)C1C=[C-]CC1.O

| R | barrier (kcal/mol) | reaction energy (kcal/mol) |
|---|---|---|
| oxiranyl | 11.1 ± 0.4 | 9.4 ± 0.4 |
| isopropyl | 11.4 ± 0.4 | 10.2 ± 0.4 |
| propynyl | 6.2 ± 0.4 | 4.5 ± 0.4 |
| H | 8.0 ± 0.3 | 6.9 ± 0.3 |
| bromo | 7.3 ± 0.5 | 4.7 ± 0.5 |
| silyl | 5.4 ± 0.5 | 3.6 ± 0.5 |
| fluoro | 7.3 ± 0.5 | 5.5 ± 0.5 |
| methylthio | 12.2 ± 0.6 | 10.3 ± 0.6 |
| vinyl | 9.2 ± 0.3 | 7.6 ± 0.3 |
| chloro | 7.0 ± 0.5 | 4.6 ± 0.5 |